Easiest reactions found, calculated (gas phase, no zero-point energy; products apart; closed-shell steps only; ±1.4 kJ/mol)

reaction, barrier, reaction energy (kJ/mol)
CCC(CCO)OC -> CC/C=C\CO.CO | 291 | 86
CCC(CCO)OC -> CC/C=C/CO.CO | 291 | 79
CCC(CCO)OC -> C/C=C/CCO.CO | 297 | 71
CCC(CCO)OC -> C=O.CCC(C)OC | 400 | 82
CCC(CCO)OC -> CCC1CCCO1.O | 414 | -28